Easiest reactions found, calculated (gas phase, electronic energies; relative to separate molecules; ±0.04 eV)

From O=C1C=C(F)C(=O)N1.c1ccncc1
  O=C1NC(=O)[C@@]2(F)[C@@H]3C=C[C@@H](N=C3)[C@@H]12   activation energy 1.12 eV, ΔE = -0.46 eV  ([4+2] cycloaddition)
  O=C1NC(=O)[C@@]2(F)[C@@H]3C=C[C@@H](C=N3)[C@@H]12   activation energy 1.13 eV, ΔE = -0.46 eV  ([4+2] cycloaddition)
  O=C1NC(=O)[C@]2(F)[C@@H]3C=C[C@@H](C=N3)[C@H]12   activation energy 1.16 eV, ΔE = -0.44 eV  ([4+2] cycloaddition)
  O=C1C=C(F)C(OC2C=NC=CC2)=N1   activation energy 2.88 eV, ΔE = +1.64 eV  (addition)
  O=C1N=C(OC2C=CC=NC2)C=C1F   activation energy 2.91 eV, ΔE = +1.54 eV  (addition)
  O=C1N=C(OC2C=NC=CC2)C=C1F   activation energy 2.97 eV, ΔE = +1.63 eV  (addition)